[2+2] cycloaddition, calculated (electronic energies, gas phase; relative to separate molecules)

(barrier, reaction energy; kcal/mol)
- C=P(C)(C)C.CO/C=C/C(C)=O → COC1CP(C)(C)(C)C1C(C)=O: 11.8 ± 0.8, -10.9 ± 0.8
- C=C(O)NCN.CC(=S)n1ncnn1 → C[C@@]1(n2ncnn2)C[C@@](O)(NCN)S1: 2.0 ± 1.0, -26.4 ± 1.0
- C=CC(C)=O.C=P(C)(C)C → CC(=O)C1CP(C)(C)(C)C1: 22.2 ± 0.7, -11.2 ± 0.7
- C=CC(=O)COC.C=P(C)(C)C → COCC(=O)C1CP(C)(C)(C)C1: 24.3 ± 0.9, -11.6 ± 0.8
- CC#CC(C)C.S=C=C1NC1S → CC1=C(C(C)C)[C@@]2(N[C@H]2S)C1=S: 12.4 ± 0.8, -57.9 ± 0.8
- C=P.CC(=O)/C=C/C(C)=O → CC(=O)/C=C/C1(C)CPO1: 33.8 ± 0.7, -25.5 ± 0.7
- C=CC(C)=O.C=P(C)(C)C → C=CC1(C)OCP1(C)(C)C: 48.9 ± 0.7, 10.8 ± 0.7
- C=CC(=O)CCl.C=P → O=C(CCl)C1CCP1: 34.7 ± 0.6, -32.1 ± 0.6
- C/C=C(\Cl)C#N.S=C1C[C@@H]2C[C@H]12 → C[C@H]1[C@@]2(C[C@@H]3C[C@@H]32)S[C@]1(Cl)C#N: 38.0 ± 2.2, -18.9 ± 0.8
- C=CC1CSP1.COC(F)=C=S → CO[C@@]1(F)C(=S)C[C@@H]1[C@@H]1CSP1: 6.2 ± 0.8, -45.8 ± 0.8